Loss of formic acid, calculated (gas phase, electronic energies; closed-shell steps only)

(barrier; kcal/mol)
- COC(C)OC=O → C=COC.O=CO: 42.3 ± 0.3
- C/C=C(/N)COCO → C=C(N)CC.O=CO: 47.5 ± 0.6
- NC(O)(C=O)OCO → N/C(O)=C\O.O=CO: 48.6 ± 0.6
- C=CCC(C=C)OC=O → C=C/C=C/C=C.O=CO: 49.7 ± 0.4
- C=CCC(C=C)OC=O → C=C=CCC=C.O=CO: 62.8 ± 0.4